Calculated relative energies of isomers, kcal/mol (gas phase, no zero-point energy; best shapes found; ±0.6 kcal/mol)

S=CC12CP1[SiH2]2 < [SiH3]C12CP1C2=S < [SiH3]P1CC1=C=S < [SiH2]=PCC=C=S < C=C1C(=S)P1[SiH3] < [SiH2]=PCC#CS
0.0, 8.3, 14.8, 19.2, 19.8, 32.2

---

C/C(O)=[N+]1/N=C[BH-]1/C=C\C#N < C/C(O)=[N+]1/N=C[BH-]2C(C#N)C21 < C=C(O)N1N=CBC1CC#N < CC(=O)N1N=CBC1C=C=N < C=C(O)N1N=CBC1C=C=N
0.0, 6.8, 11.1, 16.0, 35.7

---

C/C=C(/O)C1CS1 < C/C=C(O)/C=C\S < C=C/C(O)=C/CS < C/C=C(O)\C=C\S < OC1=CCC1CS
0.0, 0.5, 0.9, 1.1, 9.6

---

C#CCC(N)=O < C=C1CC(O)=N1 < C#CCC(=N)O
0.0, 9.7, 11.7

---

CNC(=O)N(N)C=O < NN1C(=O)NCC1O < N/N=C(\O)CNC=O < NN1C(O)=NCC1O < NNC(O)CN=C=O < N/N=C(\O)NCC=O < C=NC(=O)N(N)CO < [NH3+]/N=C(\[O-])NCC=O < O[C@H]1CN[C@@]2(O)NN12
0.0, 3.2, 13.4, 21.1, 23.5, 24.3, 29.7, 31.9, 40.9

---

CCC#CCC1C=NCC1 < C=C=C(CC)N1C=CCC1 < C=C=C(CC)N1[C]CCC1
0.0, 10.1, 35.6